Computed reactions, easiest found (gas phase, electronic energies; products apart; from a machine-learned potential)

Reactions of CC(=S)CC(F)N(C)N
* CN1[NH2+][C@](C)([S-])C[C@H]1F, ΔE = 50 ± 3 kJ/mol   Ea = 56 ± 3 kJ/mol
* C/C(S)=C\C(F)N(C)N, ΔE = 21 ± 3 kJ/mol   Ea = 260 ± 3 kJ/mol
* C=NC(F)CC(C)=S.N, ΔE = -27 ± 3 kJ/mol   Ea = 304 ± 3 kJ/mol
Reactions of FC(Cl)C(=S)S
* F.S=C1SC1Cl, ΔE = 70 ± 2 kJ/mol   Ea = 171 ± 2 kJ/mol
* F[C@H]1S[C@]1(S)Cl, ΔE = 45 ± 2 kJ/mol   Ea = 209 ± 2 kJ/mol
* F/C=C(\S)SCl, ΔE = 39 ± 2 kJ/mol   Ea = 230 ± 9 kJ/mol
* FC(Cl)=C(S)S, ΔE = 40 ± 2 kJ/mol   Ea = 258 ± 2 kJ/mol
* F[C@]1(S)S[C@H]1Cl, ΔE = 40 ± 2 kJ/mol   Ea = 267 ± 2 kJ/mol
* FS/C(S)=C/Cl, ΔE = 72 ± 2 kJ/mol   Ea = 290 ± 9 kJ/mol
Reactions of CC(C)(C)SC(=N)NS
* CC(C)(C)S/C(N)=N\S, ΔE = -6 ± 3 kJ/mol   Ea = 191 ± 3 kJ/mol
* C=C(C)C.NC(=S)NS, ΔE = 36 ± 3 kJ/mol   Ea = 202 ± 3 kJ/mol
* CC(C)(C)[SH+]C(=N)[N-]S, ΔE = 183 ± 3 kJ/mol   Ea = 207 ± 3 kJ/mol
* CC(C)(C)[NH+](S)C(=N)[S-], ΔE = 78 ± 3 kJ/mol   Ea = 259 ± 3 kJ/mol
* CC(C)(C)NC(=S)NS, ΔE = -43 ± 3 kJ/mol   Ea = 271 ± 3 kJ/mol
* CC(C)(C)S.N#CNS, ΔE = 93 ± 3 kJ/mol   Ea = 280 ± 3 kJ/mol